Isomers, calculated energies in eV (gas phase, electronic energies; best shapes found; machine-learned potential, ±0.03 eV)

isomer,energy
C/C=C1/COB(C)C1C#N,0.00
C=C[C@@H]1COB(C)[C@H]1C#N,0.05
C=CC(=C)C(C#N)B(C)O,0.20
CB1OC[C@H]2C=CC(=N)[C@H]12,0.66
C=CC1COB(C)C1=C=N,0.91
C=CC1C=C=NB(C)OC1,1.16
CB1C=C=NC/C=C/CO1,1.78
C=CC1C=[O+][BH-](C)C1C#N,1.84